Easiest calculated reactions found for CC(=O)CC(N)=O, by partner (gas phase, no zero-point energy; relative to separate molecules; products in contact; machine-learned potential, ±0.7 kcal/mol)

hydrogen bromide: CC(=O)CC(=[NH2+])O.[Br-], barrier -6.9 kcal/mol, ΔE -9.5 kcal/mol
phosphaethene: CPO/C(N)=C/C(C)=O, barrier 19.6 kcal/mol, ΔE -23.0 kcal/mol
ethanol: CCOC(C)(O)CC(N)=O, barrier 31.4 kcal/mol, ΔE -13.9 kcal/mol
water: CC(O)(O)CC(N)=O, barrier 31.9 kcal/mol, ΔE -11.0 kcal/mol
1-methoxybutadiene: CO[C@@H]1C=CC[C@](N)(CC(C)=O)O1, barrier 36.6 kcal/mol, ΔE -7.4 kcal/mol
methyl vinyl ether: COC(C)OC(=N)CC(C)=O, barrier 37.6 kcal/mol, ΔE -5.4 kcal/mol